Easiest reactions found, calculated (gas phase, no zero-point energy; products apart; from a machine-learned potential)

C=CO/C(=N/C)OC
  C=CN(C)C(=O)OC   barrier 44.4 ± 0.6 kcal/mol, ΔE -30.4 ± 0.6 kcal/mol
  C#C.CNC(=O)OC   barrier 44.4 ± 0.6 kcal/mol, ΔE 7.3 ± 0.6 kcal/mol
  C.C=COC(=O)N=C   barrier 69.8 ± 0.6 kcal/mol, ΔE -3.4 ± 0.6 kcal/mol
  C=CO/C=N/C.C=O   barrier 95.2 ± 0.6 kcal/mol, ΔE 19.4 ± 0.6 kcal/mol

---

CC1=C2C[C@@H]2[C@@H](C)O1
  CC(=O)[C@@]12C[C@@H]1[C@H]2C   barrier 21.2 ± 0.3 kcal/mol, ΔE -21.5 ± 0.3 kcal/mol
  C=C=C1C[C@@H]1[C@@H](C)O   barrier 62.5 ± 0.4 kcal/mol, ΔE 0.5 ± 0.3 kcal/mol

---

C=C=C1CC(S)C=NO1
  C=C[C@@]12C[C@@H](C=NO1)S2   barrier 27.7 ± 0.7 kcal/mol, ΔE -14.2 ± 0.6 kcal/mol
  C=C=C([O-])CC(S)C#[NH+]   barrier 74.7 ± 0.6 kcal/mol, ΔE 30.9 ± 2.1 kcal/mol

---

C/C=C(\[SiH3])C=N
  CC1NC=C1[SiH3]   barrier 44.3 ± 0.4 kcal/mol, ΔE 17.3 ± 0.4 kcal/mol
  C/C=C1/CN[SiH2]1   barrier 75.0 ± 0.4 kcal/mol, ΔE -7.4 ± 0.4 kcal/mol
  C=C/C([SiH3])=C/N   barrier 85.2 ± 0.4 kcal/mol, ΔE 1.4 ± 0.4 kcal/mol

---

CCC(C)(N)N(C#N)CO
  C=C(N)CC.N=C=NCO   barrier 40.2 ± 0.7 kcal/mol, ΔE 25.5 ± 0.7 kcal/mol
  C=O.CCC(C)(N)N=C=N   barrier 42.5 ± 0.7 kcal/mol, ΔE 21.8 ± 0.7 kcal/mol
  C=O.CCC(C)(N)NC#N   barrier 53.8 ± 0.7 kcal/mol, ΔE 17.2 ± 0.7 kcal/mol
  C/C=C(/C)N(C#N)CO.N   barrier 78.1 ± 0.7 kcal/mol, ΔE 18.6 ± 0.7 kcal/mol

---

N#C[C@@]12O[C@H](F)[C@@H](O1)S2
  N#CC(=O)OC(F)C=S   barrier 22.7 ± 0.6 kcal/mol, ΔE -23.6 ± 0.6 kcal/mol
  N#CC(=S)OC(F)C=O   barrier 26.4 ± 0.6 kcal/mol, ΔE -16.6 ± 0.6 kcal/mol